Computed barriers and reaction energies (electronic energies, gas phase; relative to separate molecules; products apart, ions in contact; closed-shell steps only)

C(=[O:3])[OH:4].COCC[C:1](C)=[O:2] → COCC[C:1](C)([OH:2])[O:3]C=[O:4] (addition): broken O4–H5; formed C1–O3, O2–H5; energy change -7.5 ± 0.4 kcal/mol, activation energy 12.2 ± 0.4 kcal/mol

COCC[C:1](=O)[CH3:2].O=C[OH:3] → COCC[C:1](=O)[O:3]C=O.[CH4:2] (exchange): broken C1–C2, O3–H4; formed C1–O3, C2–H4; energy change +1.4 ± 0.4 kcal/mol, activation energy 68.6 ± 0.4 kcal/mol

COC[CH2:1][C:2](C)=O.O=C[OH:3] → COC[CH3:1].C[C:2](=O)[O:3]C=O (exchange): broken C1–C2, O3–H4; formed C1–H4, C2–O3; energy change +3.0 ± 0.4 kcal/mol, activation energy 72.0 ± 0.4 kcal/mol

CC(=O)CCO[CH3:1].O[CH:3]=[O:2] → CC(=O)CCO[CH2:1][CH:3](O)[OH:2] (addition): broken C1–H4; formed C1–C3, H4–O2; energy change -3.2 ± 0.4 kcal/mol, activation energy 84.7 ± 0.4 kcal/mol

* * *

COC[C:1]#[CH:2].C[SH:3] → COC[C:1](=[CH2:2])[S:3]C (addition): broken S3–H4; formed C1–S3, C2–H4; energy change -38.9 ± 0.5 kcal/mol, activation energy 43.4 ± 0.5 kcal/mol

* * *

COC[C:1]#[N:2].C[SH:3] → COC[C:1](=[NH:2])[S:3]C (addition): broken S3–H4; formed C1–S3, N2–H4; energy change -13.3 ± 0.5 kcal/mol, activation energy 49.1 ± 0.5 kcal/mol

COCC#[N:1].C[SH:2] → COC[C][NH:1][S:2]C (addition): broken S2–H3; formed N1–S2, N1–H3; energy change +36.9 ± 0.5 kcal/mol, activation energy 62.1 ± 0.5 kcal/mol

COC[C:1]#[N:2].[CH3:3][SH:4] → COC/[C:1](=[N:2]/[CH3:3])[SH:4] (two become one): broken C3–S4; formed C1–S4, N2–C3; energy change -7.7 ± 0.5 kcal/mol, activation energy 83.6 ± 0.5 kcal/mol

* * *

Fc1ccc([CH2:1][O:2][CH2:3]F)[cH:4]c1 → FC1=C[CH2:4]C(=[CH2:1])C=C1.F[CH:3]=[O:2] (fragmentation): broken C1–O2, C3–H5; formed C4–H5; energy change +26.8 ± 0.8 kcal/mol, activation energy 58.6 ± 0.8 kcal/mol

Fc1ccc([CH2:1][O:2][CH2:3]F)cc1 → F[CH:3]=[O:2].Fc1ccc([CH3:1])cc1 (fragmentation): broken C1–O2, C3–H4; formed C1–H4; energy change -5.1 ± 0.8 kcal/mol, activation energy 73.8 ± 2.1 kcal/mol

FC[O:2][CH2:1]c1ccc(F)c[cH:3]1 → FC[O:2][CH:3]1C=C(F)C=CC1=[CH2:1] (shift of a group): broken C1–O2; formed O2–C3; energy change +29.9 ± 0.8 kcal/mol, activation energy 75.6 ± 2.1 kcal/mol

Fc1ccc([CH2:1][O:2][CH2:3]F)cc1 → F[CH3:3].Fc1ccc([CH:1]=[O:2])cc1 (loss of fluoromethane): broken C1–H4, O2–C3; formed C3–H4; energy change +8.6 ± 0.8 kcal/mol, activation energy 89.1 ± 0.8 kcal/mol

Fc1c[cH:2]c(CO[CH2:1]F)c[cH:3]1 → FC1=C[C@@H:2]2C(=C[CH2:3]1)CO[C@@H:1]2F (rearrangement): broken C1–H4; formed C1–C2, C3–H4; energy change +13.4 ± 0.8 kcal/mol, activation energy 100.2 ± 2.1 kcal/mol

* * *

Br/C=N\C#C[OH:1].CNSC(N)=[NH:2] → Br/C=N\C#C[O-:1].CNSC(N)=[NH2+:2] (hydrogen transfer between molecules): broken O1–H3; formed H3–N2; energy change -14.2 ± 0.8 kcal/mol, activation energy -9.5 ± 0.8 kcal/mol

Br/C=N\[C:2]#C[OH:1].C[NH:3][S:4]C(N)=[NH:5] → C[NH:3][C:2](=C=[O:1])/N=C\Br.NC(=[S:4])[NH2:5] (exchange): broken O1–H6, N3–S4; formed C2–N3, H6–N5; energy change -44.2 ± 0.8 kcal/mol, activation energy 35.7 ± 0.9 kcal/mol

CNSC(=[NH:3])[NH2:4].OC#C/[N:1]=[CH:2]\Br → CNSC([NH:3][N:1](C#CO)[CH2:2]Br)=[NH:4] (addition): broken N4–H5; formed N1–N3, C2–H5; energy change +11.1 ± 0.9 kcal/mol, activation energy 58.5 ± 0.9 kcal/mol

* * *

CC[NH:1][CH2:2][F:3] → CC[N:1]=[CH2:2].[FH:3] (loss of hydrogen fluoride): broken N1–H4, C2–F3; formed F3–H4; energy change +14.8 ± 0.3 kcal/mol, activation energy 43.3 ± 0.4 kcal/mol

FC[NH:3][CH2:2][CH3:1] → FC[NH2:3].[CH2:1]=[CH2:2] (loss of ethylene): broken C1–H4, C2–N3; formed N3–H4; energy change +20.0 ± 0.4 kcal/mol, activation energy 78.8 ± 0.3 kcal/mol

C[CH2:1][NH:2][CH2:3][F:4] → C[CH2:1][F:4].[NH:2]=[CH2:3] (fragmentation): broken C1–N2, C3–F4; formed C1–F4; energy change +22.7 ± 0.3 kcal/mol, activation energy 94.0 ± 0.4 kcal/mol